Computed reactions, easiest found (electronic energies, gas phase; products apart; closed-shell steps only; machine-learned potential)

From CC/C(N)=C(\C)Br

| product | barrier (kJ/mol) | reaction energy (kJ/mol) |
|---|---|---|
| Br.C=C=C(N)CC | 255 ± 2 | 154 ± 2 |
| C/C=C(\[NH3+])[C-](C)Br | 326 ± 2 | 256 ± 2 |
| CC(Br)C1(N)CC1 | 334 ± 9 | 45 ± 2 |
| C.C=C(N)C(=C)Br | 345 ± 9 | 97 ± 2 |
| CCC(=N)C(C)Br | 367 ± 9 | -5 ± 2 |

From Br[C@]12C=C=CC[C@@H]1C2

| product | barrier (kJ/mol) | reaction energy (kJ/mol) |
|---|---|---|
| C#C/C=C(\Br)CC=C | 49 ± 3 | -218 ± 2 |
| BrC1=C=C=CCCC1 | 99 ± 2 | -166 ± 2 |
| Br.C1#CCC2CC2=C1 | 169 ± 3 | 82 ± 2 |

From C=C(N)C(=S)C(=C)NS

| product | barrier (kJ/mol) | reaction energy (kJ/mol) |
|---|---|---|
| NC1=C([S-])/C(=[NH+]\S)CC1 | 96 ± 3 | -83 ± 3 |
| C=C([NH+]=S)/C([S-])=C(\C)N | 98 ± 3 | 28 ± 9 |
| C=C1NSCC(N)=C1S | 199 ± 3 | -58 ± 3 |
| C=C(N)C(=S)/C(C)=N\S | 258 ± 3 | -20 ± 3 |

From CSC(=O)C1(O)CC1

| product | barrier (kJ/mol) | reaction energy (kJ/mol) |
|---|---|---|
| CSC1(O)OC12CC2 | 235 ± 2 | 166 ± 2 |
| C=CC(O)C(=O)SC | 248 ± 3 | -12 ± 2 |
| CCC(=O)C(=O)SC | 332 ± 2 | -69 ± 2 |
| CSC(=O)C1=CC1.O | 362 ± 2 | 174 ± 2 |
| CSC1(C(=O)O)CC1 | 418 ± 3 | -46 ± 2 |

From CC=C=C(CS)OC

| product | barrier (kJ/mol) | reaction energy (kJ/mol) |
|---|---|---|
| C/C=C/C1(OC)CS1 | 123 ± 2 | -60 ± 2 |
| C=S.CCC#COC | 206 ± 2 | 163 ± 2 |
| C=O.CCC#CCS | 216 ± 2 | 57 ± 2 |
| C=C(C#CC)OC.S | 245 ± 2 | 71 ± 2 |
| CCC1=C(OC)CS1 | 269 ± 3 | -58 ± 2 |

From C[C@H]1[C@H]2O[C@@H]1C=N[C@H]2O

| product | barrier (kJ/mol) | reaction energy (kJ/mol) |
|---|---|---|
| C[C@@H]1[C@@H](C=N)O[C@H]1C=O | 184 ± 3 | 15 ± 3 |
| C/C=C/C=N\C(O)C=O | 212 ± 9 | -24 ± 3 |
| C/C=C/C(O)/N=C\C=O | 239 ± 9 | 9 ± 3 |

From NCCC1CO1

| product | barrier (kJ/mol) | reaction energy (kJ/mol) |
|---|---|---|
| OCC1CCN1 | 249 ± 2 | -23 ± 2 |
| NCCCC=O | 258 ± 9 | -95 ± 2 |
| CC(=O)CCN | 262 ± 9 | -127 ± 2 |
| NC/C=C\CO | 266 ± 2 | -33 ± 2 |
| C=CCO.[CH]N | 277 ± 2 | 205 ± 2 |
| C=CC1CO1.N | 285 ± 2 | 61 ± 2 |
| C=CCN.C=O | 322 ± 2 | 42 ± 2 |

From C#CC(N)Cc1ccc(C(F)(F)F)cc1

| product | barrier (kJ/mol) | reaction energy (kJ/mol) |
|---|---|---|
| C#C[C@H]1CC2=CC=C(C(F)(F)F)C[C@@H]2N1 | 332 ± 4 | 85 ± 4 |

From CCCC(N)C(N)=O

| product | barrier (kJ/mol) | reaction energy (kJ/mol) |
|---|---|---|
| CCCC(N)C(=N)O | 198 ± 2 | 54 ± 2 |
| CCC[C@H]1N[C@@]1(N)O | 261 ± 2 | 145 ± 2 |
| CCC/C(N)=C(/N)O | 289 ± 2 | 99 ± 2 |
| CCC/C(N)=C(\N)O | 320 ± 2 | 89 ± 2 |
| N[C@H]1CCC[C@@]1(N)O | 357 ± 2 | 73 ± 2 |
| CCCCN.N=C=O | 370 ± 2 | 84 ± 2 |

From CC(=O)NCC(N)C1CC1

| product | barrier (kJ/mol) | reaction energy (kJ/mol) |
|---|---|---|
| C/C(O)=N\CC(N)C1CC1 | 201 ± 3 | 59 ± 3 |
| C=C(O)NCC(N)C1CC1 | 294 ± 3 | 107 ± 3 |
| C.NC(CN=C=O)C1CC1 | 363 ± 3 | 69 ± 3 |

From NC1CSN(O)C1

| product | barrier (kJ/mol) | reaction energy (kJ/mol) |
|---|---|---|
| NC1C=NSC1.O | 186 ± 2 | -119 ± 2 |
| NC(CS)CN=O | 228 ± 2 | 52 ± 2 |
| N.ON1C=CCS1 | 277 ± 2 | 67 ± 2 |

From N#CCC[C@H](N)[C@H]1CO1

| product | barrier (kJ/mol) | reaction energy (kJ/mol) |
|---|---|---|
| N#CCCC(N)CC=O | 263 ± 9 | -95 ± 3 |
| N.N#CC/C=C/C1CO1 | 271 ± 3 | 68 ± 3 |
| N#CCC/C(N)=C/CO | 277 ± 3 | -70 ± 3 |